Reactions found by calculation (gas phase, electronic energies; reactants and products apart; closed-shell steps only; machine-learned potential)

C=C1[N:1]2[CH2:2][C@@H:3](N)[C@:4]12F → C=C([N:1]=[CH2:2])/[C:4](F)=[CH:3]/N (rearrangement): broken N1–C4, C2–C3; activation energy 235 ± 9 kJ/mol, ΔE -141 ± 2 kJ/mol

C=[C:1]1[N:2]2C[C@H](N)[C@@:3]12[F:4] → C=[C:1]([C:3]1=[N:2]CC1N)[F:4] (rearrangement): broken C1–N2, C3–F4; formed C1–F4; activation energy 256 ± 2 kJ/mol, ΔE -108 ± 2 kJ/mol

C=[C:1]1[C@]2(F)[C@@H](N)[CH2:3][N:2]21 → C=[CH:1][C@]1(F)[C@@H](N)[CH:3]=[N:2]1 (rearrangement): broken C1–N2, C3–H4; formed C1–H4; activation energy 272 ± 2 kJ/mol, ΔE -109 ± 2 kJ/mol

C=C1N2C[C@H:1]([NH2:2])[C@@:3]12F → C=C1N(C[CH:1]=[NH:2])[CH:3]1F (rearrangement): broken C1–C3, N2–H4; formed C3–H4; activation energy 280 ± 9 kJ/mol, ΔE -25 ± 2 kJ/mol

N[C@H]1[CH2:3][N:2]2C(=[CH2:1])[C@:4]12F → NC1[CH:3]=[N:2]C([CH3:1])=[C:4]1F (rearrangement): broken N2–C4, C3–H5; formed C1–H5; activation energy 296 ± 2 kJ/mol, ΔE -193 ± 2 kJ/mol

N[C@H]1C[N:3]2[C@]1(F)[C:2]2=[CH2:1] → N[C@H]1C[NH:3][C@]1(F)[C:2]#[CH:1] (rearrangement): broken C1–H4, C2–N3; formed N3–H4; activation energy 333 ± 2 kJ/mol, ΔE -44 ± 2 kJ/mol

* * *

C1=CC2=C[CH2:3]C[C:2]2([Cl:1])SC1 → C1=CC2=[C:2](C[CH:3]=C2)SC1.[ClH:1] (loss of hydrogen chloride): broken Cl1–C2, C3–H4; formed Cl1–H4; activation energy 133 ± 3 kJ/mol, ΔE 62 ± 3 kJ/mol

ClC12CC[CH:1]=C1C=[CH:2]CS2 → Cl[C@@]12CC[C@H:1]3C1=C[C@H:2]3CS2 (ring closure (ring of 4)): formed C1–C2; activation energy 309 ± 3 kJ/mol, ΔE 247 ± 3 kJ/mol

ClC12CC[CH:1]=[C:2]1[CH:3]=C[CH2:4]S2 → Cl[C@@]12CC[C@H:1]3[C@@H:2]1[C@H:3]3C=[CH:4]S2 (rearrangement): broken C4–H5; formed C1–C3, C2–H5; activation energy 389 ± 9 kJ/mol, ΔE 58 ± 3 kJ/mol

Cl[C:1]12SCC=CC1=C[CH2:3][CH2:2]2 → Cl[C:1]1=C(/C=[CH:3]\[CH3:2])C=CCS1 (rearrangement): broken C1–C2, C3–H4; formed C2–H4; activation energy 473 ± 3 kJ/mol, ΔE 79 ± 3 kJ/mol

* * *

NB[NH:4]C#[CH:3].O=CO[N:1]=[S:2] → NB[N:4]=C=[CH:3][S:2][NH:1]OC=O (addition): broken N4–H5; formed N1–H5, S2–C3; activation energy -18 ± 3 kJ/mol, ΔE -166 ± 3 kJ/mol

C#CN[BH:2]N.O=CON=[S:1] → C#CN[B-:2](N)=[SH:1]#[N+]OC=O (addition): broken B2–H3; formed S1–B2, S1–H3; activation energy 81 ± 3 kJ/mol, ΔE -12 ± 3 kJ/mol

NB[NH:4]C#[CH:3].S=NO[CH:2]=[O:1] → NB[N:4]=C=[CH:3][CH:2](ON=S)[OH:1] (addition): broken N4–H5; formed O1–H5, C2–C3; activation energy 114 ± 3 kJ/mol, ΔE -81 ± 3 kJ/mol

C#CN[BH:3]N.O=C[O:1][N:2]=S → C#CN[B:3](N)[O:1]C=O.S=[NH:2] (exchange): broken O1–N2, B3–H4; formed O1–B3, N2–H4; activation energy 129 ± 3 kJ/mol, ΔE -259 ± 9 kJ/mol

C#C[NH:3]BN.O=[CH:1][O:2]N=S → C#C[N:3](BN)[CH:1]=O.S=N[OH:2] (exchange): broken C1–O2, N3–H4; formed C1–N3, O2–H4; activation energy 173 ± 3 kJ/mol, ΔE -25 ± 3 kJ/mol

C#C[NH:3]BN.O=CO[N:1]=[S:2] → C#C[N:3](BN)[N:1](OC=O)[SH:2] (addition): broken N3–H4; formed N1–N3, S2–H4; activation energy 198 ± 3 kJ/mol, ΔE 0 ± 3 kJ/mol